Computed reactions and their energies (gas phase, electronic energies; reactants and products apart; closed-shell steps only; ±0.03 eV)

NN[C@@]1(O)[C@@H](N)C=C[C@@H]1Cl
→ NN.N[C@H]1C=C[C@H](Cl)C1=O: ΔE = 0.73 eV
→ N/N=C1\[C@@H](N)C=C[C@@H]1Cl.O: ΔE = 0.24 eV
→ N[C@H]1C[C@H]2NN[C@]1(O)[C@H]2Cl: ΔE = -0.23 eV
→ NNC(=O)C(N)C/C=C/Cl: ΔE = -0.35 eV
→ NC/C=C\C(Cl)C(=O)NN: ΔE = -0.22 eV

BCC(C)C=S.CC(C)S
→ BCCC.CC(C)SC=S: ΔE = -0.16 eV
→ BC[C@@H](C)[C@H](S)C(C)(C)S: ΔE = -0.84 eV
→ BCCC.CC(S)CC=S: ΔE = 0.10 eV